Computed barriers and reaction energies (electronic energies, gas phase; reactants and products apart; closed-shell steps only)

C[C:4]#C[CH2:1][S:2](=O)[CH3:3] → C[CH:4]=C=[CH2:1].O=[S:2]=[CH2:3] (fragmentation): broken C1–S2, C3–H5; formed C4–H5; reaction energy 80 ± 2 kJ/mol, barrier 179 ± 2 kJ/mol

CC#C[CH2:1]S(C)=[O:2] → C[C-]=C=[CH:1][S+](C)[OH:2] ([1,3] hydrogen shift): broken C1–H3; formed O2–H3; reaction energy 99 ± 2 kJ/mol, barrier 193 ± 2 kJ/mol

CC#CCS([CH3:1])=[O:2] → CC#CC[S+]([CH2-:1])[OH:2] ([1,3] hydrogen shift): broken C1–H3; formed O2–H3; reaction energy 124 ± 2 kJ/mol, barrier 218 ± 2 kJ/mol

C[S:2]([CH2:1]C#C[CH3:4])=[O:3] → C(=C=[CH2:4])=[CH2:1].C[S:2][OH:3] (fragmentation): broken C1–S2, C4–H5; formed O3–H5; reaction energy 130 ± 2 kJ/mol, barrier 249 ± 2 kJ/mol

C[C:4]#[C:3]CS([CH3:1])=[O:2] → C[C:4]1=[CH:3]C[S+]([CH2-:1])[O:2]1 (rearrangement): broken C1–H5; formed O2–C4, C3–H5; reaction energy -4 ± 2 kJ/mol, barrier 335 ± 2 kJ/mol

C[S:2]([CH2:1][C:4]#[C:5]C)=[O:3] → C[S:2]/[CH:1]=[CH:4]\[C:5](C)=[O:3] (rearrangement): broken C1–H6, S2–O3; formed O3–C5, C4–H6; reaction energy -172 ± 2 kJ/mol, barrier 346 ± 2 kJ/mol

FC/N=C1C([CH3:1])=[N:2]/1.N=N[C:3](C=O)=[O:4] → N=N[C:3](C=O)([N:2]1C(=[CH2:1])/C1=N/CF)[OH:4] (addition): broken C1–H5; formed N2–C3, H5–O4; reaction energy -32 ± 4 kJ/mol, barrier 124 ± 4 kJ/mol

C[Si](C)(C)NC(=[O:1])[NH:2]C=O → C[Si](C)(C)N/C([OH:1])=[N:2]\C=O ([1,3] hydrogen shift): broken N2–H3; formed O1–H3; reaction energy 60 ± 3 kJ/mol, barrier 176 ± 3 kJ/mol

C[Si](C)(C)NC(=O)[NH:1]C=[O:2] → C[Si](C)(C)NC(=O)/[N:1]=C/[OH:2] ([1,3] hydrogen shift): broken N1–H3; formed O2–H3; reaction energy 57 ± 3 kJ/mol, barrier 203 ± 3 kJ/mol

C[Si](C)(C)[NH:1]C(NC=O)=[O:2] → C[Si](C)(C)/[N:1]=C(\NC=O)[OH:2] ([1,3] hydrogen shift): broken N1–H3; formed O2–H3; reaction energy 101 ± 3 kJ/mol, barrier 237 ± 3 kJ/mol

C[Si](C)(C)[NH:1]C(=O)[NH:2]C=O → C[Si](C)(C)[NH2+:1]C(=O)/[N:2]=C\[O-] ([1,3] hydrogen shift): broken N2–H3; formed N1–H3; reaction energy 138 ± 3 kJ/mol, barrier 253 ± 3 kJ/mol

CCC(=C/Br)/C(=C/N=[NH:2])[NH2:1] → CC/C(=C/Br)C(/C=N\[NH2:2])=[NH:1] ([1,5] hydrogen shift): broken N1–H3; formed N2–H3; reaction energy -16 ± 3 kJ/mol, barrier 29 ± 3 kJ/mol

N=N/[CH:4]=C(N)/[C:3](=C\Br)[CH2:2][CH3:1] → N=N[CH2:4]C(N)=[C:3]=CBr.[CH2:1]=[CH2:2] (loss of ethylene): broken C1–H5, C2–C3; formed C4–H5; reaction energy 216 ± 3 kJ/mol, barrier 302 ± 3 kJ/mol

C[CH2:1]C(=C/Br)/[C:2](N)=C/N=[NH:3] → C[C@H:1]1/C(=C/Br)[C@:2]1(N)/C=N/[NH2:3] (rearrangement): broken C1–H4; formed C1–C2, N3–H4; reaction energy 87 ± 3 kJ/mol, barrier 329 ± 3 kJ/mol

CO[C:1]1=C([OH:2])CCC1 → CO[CH:1]1CCCC1=[O:2] (rearrangement): broken O2–H3; formed C1–H3; reaction energy -37 ± 1 kJ/mol, barrier 292 ± 2 kJ/mol

O[C:3]1=C([O:2][CH3:1])CCC1 → O[C:3]1([CH3:1])CCCC1=[O:2] ([1,3] shift of a group): broken C1–O2; formed C1–C3; reaction energy -104 ± 1 kJ/mol, barrier 310 ± 2 kJ/mol

COC1=[C:1](O)C[CH2:2][CH2:3]1 → COC([C:1]1(O)C[CH2:2]1)=[CH2:3] ([1,3] shift of a group): broken C2–C3; formed C1–C2; reaction energy 95 ± 1 kJ/mol, barrier 335 ± 8 kJ/mol

CO[C:1]1=[C:2](O)CC[CH2:3]1 → CO[C@@H:1]1[C@@:2]2(O)CC[C@@H:3]12 (rearrangement): broken C3–H4; formed C1–H4, C2–C3; reaction energy 144 ± 1 kJ/mol, barrier 359 ± 1 kJ/mol

COC1=[C:1]([OH:2])[CH2:3]CC1 → COC(CC[CH3:3])=[C:1]=[O:2] (rearrangement): broken C1–C3, O2–H4; formed C3–H4; reaction energy 86 ± 1 kJ/mol, barrier 380 ± 1 kJ/mol

CCCOC(N)[O:1][CH2:2][SH:3] → CCCOC(N)[OH:1].[CH2:2]=[S:3] (fragmentation): broken O1–C2, S3–H4; formed O1–H4; reaction energy 74 ± 3 kJ/mol, barrier 178 ± 3 kJ/mol

CCCO[CH:1]([NH2:2])[O:3]CS → CCCO[CH:1]=[NH:2].SC[OH:3] (fragmentation): broken C1–O3, N2–H4; formed O3–H4; reaction energy 46 ± 3 kJ/mol, barrier 191 ± 3 kJ/mol

CCC[O:1][CH:2](OCS)[NH2:3] → CCC[OH:1].SCO[CH:2]=[NH:3] (fragmentation): broken O1–C2, N3–H4; formed O1–H4; reaction energy 61 ± 3 kJ/mol, barrier 234 ± 3 kJ/mol

CCCO[CH:1]([NH2:2])[O:3][CH2:4]S → CCCO[CH:1]=[O:3].S[CH:4].[NH3:2] (fragmentation): broken C1–N2, O3–C4, C4–H5; formed N2–H5; reaction energy 266 ± 3 kJ/mol, barrier 305 ± 3 kJ/mol

C[CH2:1][CH2:2][O:3]C(N)OCS → C[CH:1]=[CH2:2].NC(OCS)[OH:3] (loss of propene): broken C1–H4, C2–O3; formed O3–H4; reaction energy 61 ± 3 kJ/mol, barrier 309 ± 3 kJ/mol

COCNC([NH:1][Si](C)(C)C)=[O:2] → COCN/C(=[N:1]\[Si](C)(C)C)[OH:2] ([1,3] hydrogen shift): broken N1–H3; formed O2–H3; reaction energy 79 ± 3 kJ/mol, barrier 200 ± 3 kJ/mol

COC[NH:2]C(N[Si](C)(C)C)=[O:1] → COC/[N:2]=C(\N[Si](C)(C)C)[OH:1] ([1,3] hydrogen shift): broken N2–H3; formed O1–H3; reaction energy 76 ± 3 kJ/mol, barrier 204 ± 3 kJ/mol

COC[NH:3][C:2](=O)[NH:1][Si](C)(C)C → COC[NH2:3].C[Si](C)(C)[N:1]=[C:2]=O (fragmentation): broken N1–H4, C2–N3; formed N3–H4; reaction energy 60 ± 3 kJ/mol, barrier 225 ± 3 kJ/mol

C[Si](C)(C)NC(=O)[NH:1][CH2:2][O:3]C → C[OH:3].C[Si](C)(C)NC(=O)[N:1]=[CH2:2] (loss of methanol): broken N1–H4, C2–O3; formed O3–H4; reaction energy 99 ± 3 kJ/mol, barrier 232 ± 3 kJ/mol

C[Si](C)(C)NC(=O)N[CH2:1][O:2][CH3:3] → C[Si](C)(C)NC(=O)N[CH3:1].[O:2]=[CH2:3] (loss of formaldehyde): broken C1–O2, C3–H4; formed C1–H4; reaction energy 60 ± 3 kJ/mol, barrier 325 ± 3 kJ/mol

C#CC[NH:1]C(=O)[NH:2]N → C#CC/[N:1]=C(\[O-])[NH2+:2]N ([1,3] hydrogen shift): broken N1–H3; formed N2–H3; reaction energy 128 ± 2 kJ/mol, barrier 204 ± 2 kJ/mol

C#CCNC(=[O:1])[NH:2]N → C#CCN/C([OH:1])=[N:2]\N ([1,3] hydrogen shift): broken N2–H3; formed O1–H3; reaction energy 56 ± 2 kJ/mol, barrier 210 ± 2 kJ/mol

NNC([NH:1][CH2:3]C#[CH:4])=[O:2] → NNC(=[NH:1])[O:2][CH:4]=C=[CH2:3] ([3,3] sigmatropic shift): broken N1–C3; formed O2–C4; reaction energy 89 ± 2 kJ/mol, barrier 226 ± 2 kJ/mol

C#CCN[C:1](N[NH2:3])=[O:2] → C#CCN[C:1]1([OH:2])N[NH:3]1 (rearrangement): broken N3–H4; formed C1–N3, O2–H4; reaction energy 150 ± 2 kJ/mol, barrier 289 ± 2 kJ/mol

N[NH:1]C(=O)NC[C:2]#[CH:3] → N[N:1]1C(=O)NC[C:2]1=[CH2:3] (rearrangement): broken N1–H4; formed N1–C2, C3–H4; reaction energy -143 ± 2 kJ/mol, barrier 310 ± 3 kJ/mol

NNC([NH:1]C[C:3]#[CH:4])=[O:2] → NNC1=[N:1]C[CH:3]=[CH:4][O:2]1 (rearrangement): broken N1–H5; formed O2–C4, C3–H5; reaction energy -45 ± 2 kJ/mol, barrier 400 ± 2 kJ/mol